Calculated reaction path (gas phase, electronic energies; ±0.7 kcal/mol)

C=N[C@@H](Br)[C@@](C)(C=N)CC → CC/C(C)=C/NC/N=C/Br ([3,3] sigmatropic shift)

Start (Å)
C -0.14 2.61 2.04
N -0.78 1.64 1.53
C -0.05 0.40 1.41
Br -0.83 -0.83 2.72
C -0.11 -0.15 -0.03
C -1.55 -0.35 -0.48
C 0.61 0.91 -0.86
N 0.15 1.64 -1.79
C 0.71 -1.44 -0.11
C 0.83 -2.01 -1.52
H 0.89 2.53 2.38
H -0.64 3.57 2.14
H 0.99 0.49 1.73
H -1.58 -0.62 -1.54
H -2.14 0.54 -0.32
H -2.01 -1.16 0.08
H 1.66 1.02 -0.61
H -0.84 1.46 -1.94
H 0.27 -2.18 0.55
H 1.71 -1.24 0.28
H 1.25 -1.29 -2.22
H -0.14 -2.32 -1.91
H 1.47 -2.89 -1.52

Saddle point (Å), 34 kcal/mol above the start
C -0.12 2.64 1.06
N -0.85 1.65 1.60
C -0.19 0.49 1.69
Br -1.13 -0.87 2.68
C -0.06 -0.24 -0.17
C -1.50 -0.46 -0.55
C 0.59 0.95 -0.58
N -0.01 2.12 -0.70
C 0.79 -1.48 -0.09
C 0.93 -2.18 -1.44
H 0.95 2.71 1.26
H -0.62 3.60 0.97
H 0.86 0.44 1.97
H -1.59 -0.58 -1.63
H -2.14 0.37 -0.24
H -1.88 -1.36 -0.07
H 1.67 0.98 -0.45
H -1.01 1.99 -0.86
H 0.35 -2.17 0.63
H 1.78 -1.21 0.29
H 1.38 -1.51 -2.18
H -0.03 -2.50 -1.82
H 1.56 -3.06 -1.35

Product (Å), 3 kcal/mol from the start
C -0.15 2.55 1.21
N -0.92 1.86 2.25
C -0.25 1.19 3.08
Br -1.09 0.14 4.41
C -0.04 -0.51 -0.59
C -1.47 -0.67 -1.02
C 0.44 0.64 -0.12
N -0.25 1.86 -0.05
C 0.87 -1.70 -0.76
C 1.07 -2.09 -2.23
H 0.90 2.63 1.48
H -0.57 3.55 1.11
H 0.83 1.13 3.13
H -1.63 -0.37 -2.06
H -2.14 -0.07 -0.40
H -1.78 -1.71 -0.94
H 1.48 0.71 0.20
H -1.20 1.79 -0.37
H 0.44 -2.55 -0.22
H 1.83 -1.48 -0.31
H 1.51 -1.27 -2.78
H 0.12 -2.34 -2.70
H 1.72 -2.96 -2.31

Bond lengths, start to saddle to product (Å; atoms in order): C3–C5 1.54, 2.00, 4.05; C1–N8 3.96, 1.84, 1.44